Addition, calculated (electronic energies, gas phase; relative to separate molecules; closed-shell steps only; ±0.6 kcal/mol)

reaction energy, barrier in kcal/mol
C=O.O=CO | O=COCO | -16 | 8
BCC=O.C=NCC#CS | BCC(O)C(=C=S)CN=C | -30 | 11
BO.O=Cc1ccco1 | OBOCc1ccco1 | -51 | 12
Br.N#CC=O | N#CC(O)Br | -13 | 26
NO.O=CC(F)F | NOC(O)C(F)F | -19 | 32
Nc1ccccc1.O=Cc1ccco1 | OC(Nc1ccccc1)c1ccco1 | -9 | 35
C=C(C)C=O.F | C=C(C)C(O)F | -6 | 35
C/C=C\C(C)F.N=CCO[C-]1C2O[S+]12 | C=C[C@@H]([C@@H](C)F)[C@H](N)CO[C-]1C2O[S+]12 | -17 | 35
Br.O=COc1ccccc1 | O=COC1(Br)C=CCC=C1 | 15 | 36
Br.Clc1ccc(-c2ccco2)cc1 | Cl[C@@H]1C=C[C@](Br)(c2ccco2)C=C1 | 18 | 38
N#CCc1ccco1.[SiH4] | N#CCC1([SiH3])C=CCO1 | -6 | 38
C=CC(=C)OC.O=CF | CO/C(C)=C/CC(=O)F | -28 | 39
CC(=O)Cc1ccco1.O=CO | CC(=O)C[C@H]1OC=C[C@@H]1OC=O | 2 | 41
C=[N+]=[N-].CC(C)c1ccco1 | C#[N+][N-]C1C=C(C(C)C)OC1 | 20 | 46
S.c1coc(C2CCC2)c1 | S[C@H]1C=CO[C@@H]1C1CCC1 | -2 | 46
O=CO.c1ccoc1 | O=C(O)C1C=CCO1 | -6 | 50
C=CC(=C)C.O=Cc1ccc(Cl)cc1 | C=CC(=C)C[C@H]1C=C(C=O)C=C[C@@H]1Cl | 10 | 52
COc1ccco1.[SiH4] | CO[C@H]1OC=C[C@@H]1[SiH3] | -16 | 56
Cl.O=Cc1ccncc1 | O=C[C@H]1C=CN=C[C@@H]1Cl | 19 | 60
CS(=O)(=O)c1ccco1.P | CS(=O)(O)(P)c1ccco1 | 51 | 61
C#N.O=CC=O | C=NC(=O)C=O | -12 | 61
N#CC=O.c1ccncc1 | N#CC(=O)N1C=CCC=C1 | -12 | 61
Clc1ccco1.N | NC1CC=C(Cl)O1 | -7 | 62
C=COC.c1ccoc1 | C=COCC1C=CCO1 | -5 | 68
O=CC(=O)O.c1ccoc1 | O=C(O)C(O)c1ccoc1 | -21 | 70